Computed barriers and reaction energies (gas phase, electronic energies; products apart; ±0.8 kcal/mol)

C[C@@H]1CC(F)=CC[C@@:2]1([S:1]C)[OH:3]>>CC1CC(F)=CC[C:2]1=[O:3].C[SH:1]
broken S1–C2, O3–H4; formed S1–H4
activation energy 45.5 kcal/mol; energy change 12.2 kcal/mol

C[C@@H]1CC(F)=C[CH2:3][C@:2]1(O)[S:1]C>>CC1CC(F)=C[CH:3]=[C:2]1O.C[SH:1]
broken S1–C2, C3–H4; formed S1–H4
activation energy 60.8 kcal/mol; energy change 20.8 kcal/mol

CS[C@:1]1([OH:2])[C@H](C)CC(F)=C[CH2:3]1>>CS[C:1]1=[CH:3]C=C(F)CC1C.[OH2:2]
broken C1–O2, C3–H4; formed O2–H4
activation energy 68.5 kcal/mol; energy change 12.5 kcal/mol

CS[C@@]1([OH:1])C[CH:2]=[C:3](F)C[C@H]1C>>CS[C@@]12C[CH2:2][C@@:3](F)(C[C@H]1C)[O:1]2
broken O1–H4; formed O1–C3, C2–H4
activation energy 70.4 kcal/mol; energy change -5.0 kcal/mol

CS[C@:1]1([OH:2])[C@H](C)CC(F)=C[CH2:3]1>>CS[C:1](C(C)C/C(F)=C\[CH3:3])=[O:2]
broken C1–C3, O2–H4; formed C3–H4
activation energy 85.3 kcal/mol; energy change -0.1 kcal/mol

CS[C@@]1(O)CC=[C:1]([F:2])[CH2:3][C@H]1C>>CS[C@@]1(O)CC=[C:1]=[CH:3][C@H]1C.[FH:2]
broken C1–F2, C3–H4; formed F2–H4
activation energy 92.5 kcal/mol; energy change 58.8 kcal/mol

CCC(C)(C)C(C)[NH:1][CH2:2][OH:3]>>CCC(C)(C)C(C)[N:1]=[CH2:2].[OH2:3]
broken N1–H4, C2–O3; formed O3–H4
activation energy 52.0 kcal/mol; energy change 9.2 kcal/mol

CCC(C)(C)[CH:1]([CH3:2])[NH:3]CO>>CCC(C)(C)[CH:1]=[CH2:2].OC[NH2:3]
broken C1–N3, C2–H4; formed N3–H4
activation energy 74.7 kcal/mol; energy change 16.6 kcal/mol